Calculated reactions, lowest barriers found (gas phase, no zero-point energy; relative to separate molecules; products apart, ions in contact; closed-shell steps only; machine-learned potential, ±0.6 kcal/mol)

{"reactant": "BCC(C)OC.CC#CC(N)Br", "reactions_kcal_mol": [{"product": "C/C=C(/BC[C@H](C)OC)[C@@H](N)Br", "reaction_energy": -49.2, "barrier": 3.4, "type": "addition"}]}
{"reactant": "CN(C#N)CF.SC1CCSC1", "reactions_kcal_mol": [{"product": "CN(CF)/C(S)=N/C1CCSC1", "reaction_energy": -14.8, "barrier": 77.7}]}
{"reactant": "CNC(C)(N)Cl.O=C=C=NSS", "reactions_kcal_mol": [{"product": "CC(N)(Cl)NC/C(C=O)=N\\SS", "reaction_energy": -48.9, "barrier": 32.4, "type": "addition"}]}
{"reactant": "C=CP(C)C(=O)NCCl", "reactions_kcal_mol": [{"product": "C=CP(C)C(=O)N=C.Cl", "reaction_energy": 28.2, "barrier": 37.4, "type": "loss of hydrogen chloride"}, {"product": "C/C=P/C.O=C=NCCl", "reaction_energy": 21.0, "barrier": 50.9}, {"product": "C=C[PH+](C)C(=O)[N-]CCl", "reaction_energy": 30.1, "barrier": 52.3, "type": "[1,3] hydrogen shift"}, {"product": "CP1CCN(CCl)C1=O", "reaction_energy": -16.0, "barrier": 79.2}, {"product": "C=CPC.O=C=NCCl", "reaction_energy": 23.8, "barrier": 80.0}, {"product": "CP1CCO/C1=N\\CCl", "reaction_energy": 5.8, "barrier": 82.2}]}
{"reactant": "CSC(N)([O-])Cc1ccc(C)cc1", "reactions_kcal_mol": [{"product": "C[S-].Cc1ccc(CC(=N)O)cc1", "reaction_energy": -6.3, "barrier": 36.3}]}
{"reactant": "CC1=CCC=C1P(C)C", "reactions_kcal_mol": [{"product": "CC1=C(P(C)C)CC=C1", "reaction_energy": -0.7, "barrier": 29.5, "type": "[1,5] hydrogen shift"}, {"product": "CC1=C(P(C)C)C=CC1", "reaction_energy": 0.1, "barrier": 30.8, "type": "[1,5] hydrogen shift"}, {"product": "CP(C)C1=C2CC2CC1", "reaction_energy": 48.5, "barrier": 126.2}]}